Calculated start, saddle point and product (electronic energies, gas phase; machine-learned potential, ±5 kJ/mol)

B[C@]12CC[C@@H]1[C@@H]2C → BC(=C)C(C)C=C

Start (Å)
B -1.65 1.44 0.66
C -0.56 0.64 -0.02
C 0.88 1.09 -0.32
C 1.45 0.04 0.66
C 0.05 -0.50 0.96
C -0.69 -0.85 -0.27
C -0.07 -1.52 -1.46
H -2.61 0.85 1.07
H -1.54 2.61 0.85
H 1.18 0.99 -1.36
H 1.06 2.11 0.01
H 1.90 0.50 1.54
H 2.15 -0.70 0.26
H -0.33 -0.74 1.94
H -1.70 -1.19 -0.05
H 0.96 -1.20 -1.63
H -0.06 -2.60 -1.32
H -0.64 -1.30 -2.36

Saddle point (Å), 194 kJ/mol above the start
B -1.49 1.51 -0.94
C -0.52 0.74 -0.09
C 0.67 1.36 0.41
C 1.70 -0.24 0.70
C 0.55 -0.89 1.17
C -0.62 -0.76 0.24
C -0.51 -1.60 -1.02
H -2.64 1.21 -0.99
H -1.07 2.42 -1.59
H 1.07 2.17 -0.20
H 0.75 1.59 1.46
H 2.52 -0.06 1.39
H 2.01 -0.40 -0.32
H 0.38 -0.97 2.24
H -1.56 -1.00 0.74
H 0.40 -1.37 -1.57
H -0.51 -2.66 -0.79
H -1.36 -1.39 -1.68

Product (Å), -23 kJ/mol from the start
B -1.90 1.48 -0.83
C -0.60 0.99 -0.16
C 0.35 1.91 0.13
C 1.74 -1.43 1.11
C 0.62 -0.72 1.22
C -0.40 -0.48 0.14
C -0.10 -1.23 -1.16
H -2.78 0.72 -1.08
H -2.02 2.64 -1.09
H 0.19 2.95 -0.12
H 1.28 1.66 0.62
H 2.41 -1.55 1.95
H 2.02 -1.93 0.19
H 0.41 -0.25 2.17
H -1.35 -0.86 0.52
H 0.84 -0.90 -1.58
H -0.05 -2.31 -0.99
H -0.89 -1.04 -1.89

Bond lengths, start to saddle to product (Å; atoms in order): C2–C5 1.62, 2.32, 2.51; C3–C4 1.55, 1.92, 3.75